Computed reactions and barriers (gas phase, no zero-point energy; products apart; closed-shell steps only; machine-learned potential)

O=[C:4]1C=[CH:3]CC[P:2]1[CH3:1] → O=[C:4]=C[CH2:3]CC[P:2]=[CH2:1] (rearrangement): broken C1-H5, P2-C4; formed C3-H5; Ea = 65.4 ± 0.6 kcal/mol, ΔE 33.1 ± 0.6 kcal/mol

C[P:1]1[CH2:2]C[CH:3]=C[C:4]1=O → C/[P:1]=[CH:2]/C[CH2:3]C=[C:4]=O (rearrangement): broken P1-C4, C2-H5; formed C3-H5; Ea = 70.9 ± 0.6 kcal/mol, ΔE 30.6 ± 0.6 kcal/mol

C[P:1]1[CH2:2]CC=C[C:3]1=O → C/[P:1]=[CH:2]/C/C=C\[CH:3]=O (rearrangement): broken P1-C3, C2-H4; formed C3-H4; Ea = 79.2 ± 0.7 kcal/mol, ΔE 29.6 ± 0.6 kcal/mol

CP1C[CH2:1]C=CC1=[O:2] → CP1C[CH:1]=CC=C1[OH:2] ([1,5] hydrogen shift): broken C1-H3; formed O2-H3; Ea = 80.9 ± 0.6 kcal/mol, ΔE 8.2 ± 0.6 kcal/mol

CP1CC[CH:1]=CC1=[O:2] → CP1CC[CH:1]2C=C1[O:2]2 (ring closure (ring of 4)): formed C1-O2; Ea = 81.2 ± 0.6 kcal/mol, ΔE 59.7 ± 0.6 kcal/mol

O=C1P([CH3:1])CC[CH:2]=[CH:3]1 → O=C1P2CC[CH:2]([CH2:1]2)[CH2:3]1 (rearrangement): broken C1-H4; formed C1-C2, C3-H4; Ea = 94.5 ± 0.6 kcal/mol, ΔE -9.6 ± 0.6 kcal/mol

CC[C@:2]1(C=[CH2:1])[CH2:3][C@@H:4]1C → CC/[C:2](=C/[CH3:1])[C:4](C)=[CH2:3] (rearrangement): broken C2-C3, C4-H5; formed C1-H5; Ea = 60.0 ± 2.0 kcal/mol, ΔE -9.9 ± 0.3 kcal/mol

C=[CH:1][C@:2]1(CC)[C@@H](C)[CH2:3]1 → C=[C:1]=[C:2](CC)C(C)[CH3:3] (rearrangement): broken C1-H4, C2-C3; formed C3-H4; Ea = 64.1 ± 2.0 kcal/mol, ΔE 3.0 ± 0.3 kcal/mol

C=C[C@@:1]1([CH2:2]C)C[C@@H:3]1C → C=C/[C:1](C[CH2:3]C)=[CH:2]/C (rearrangement): broken C1-C3, C2-H4; formed C3-H4; Ea = 64.4 ± 2.0 kcal/mol, ΔE -10.1 ± 0.3 kcal/mol

C/[CH:1]=C1\[O:2][P:3]1C → C[CH:1]1C(=[O:2])[P:3]1C ([1,3] shift of a group): broken O2-P3; formed C1-P3; Ea = 33.4 ± 2.0 kcal/mol, ΔE 1.0 ± 0.4 kcal/mol

C/C=C1\[O:1][P:2]1[CH3:3] → C/C=C(\[OH:1])[P:2]=[CH2:3] (rearrangement): broken O1-P2, C3-H4; formed O1-H4; Ea = 54.6 ± 0.4 kcal/mol, ΔE 0.0 ± 0.4 kcal/mol

C/[CH:1]=C1\[O:2][P:3]1[CH3:4] → C[CH2:1]C(=[O:2])[P:3]=[CH2:4] (rearrangement): broken O2-P3, C4-H5; formed C1-H5; Ea = 66.5 ± 0.5 kcal/mol, ΔE -6.3 ± 0.4 kcal/mol

CCC/C(=N/C=[CH2:1])OC(F)=[CH2:2] → CCC[C-]1N=C[CH2:1][CH2:2]C(F)=[O+]1 (ring closure (ring of 7)): formed C1-C2; Ea = 33.9 ± 0.8 kcal/mol, ΔE 26.8 ± 2.1 kcal/mol

C[C:3]#[C:2]CC(=[OH+])[OH:1] → C/[CH:3]=[C:2]1\CC(=[OH+])[O:1]1 (rearrangement): broken O1-H4; formed O1-C2, C3-H4; Ea = 25.4 ± 0.3 kcal/mol, ΔE 4.6 ± 0.3 kcal/mol

CC#CCC([OH:1])=[OH+:2] → CC#CCC([OH2+:1])=[O:2] ([1,3] hydrogen shift): broken O2-H3; formed O1-H3; Ea = 54.5 ± 0.3 kcal/mol, ΔE 22.4 ± 0.3 kcal/mol

C=C[C:1](C(C)=O)([NH2:2])[Cl:3] → C=C[C:1](C(C)=O)=[NH:2].[ClH:3] (loss of hydrogen chloride): broken C1-Cl3, N2-H4; formed Cl3-H4; Ea = 27.4 ± 0.6 kcal/mol, ΔE 15.1 ± 0.6 kcal/mol

C=[CH:1][C:2](N)(C(C)=O)[Cl:3] → C=[C:1]=[C:2](N)C(C)=O.[ClH:3] (loss of hydrogen chloride): broken C1-H4, C2-Cl3; formed Cl3-H4; Ea = 35.0 ± 0.6 kcal/mol, ΔE 26.5 ± 0.6 kcal/mol

C=CC(Cl)([NH2:1])[C:2](C)=[O:3] → C=C[C@@]1(Cl)[NH:1][C@@:2]1(C)[OH:3] (rearrangement): broken N1-H4; formed N1-C2, O3-H4; Ea = 67.2 ± 0.6 kcal/mol, ΔE 22.7 ± 0.6 kcal/mol

NC(Cl)(C(=O)[CH3:3])[CH:2]=[CH2:1] → NC1(Cl)C(=O)[CH2:3][CH2:1][CH2:2]1 (rearrangement): broken C3-H4; formed C1-C3, C2-H4; Ea = 71.5 ± 2.1 kcal/mol, ΔE -18.2 ± 0.6 kcal/mol

N[C:2](Cl)(C=[CH2:1])[C:3](=O)[CH3:4] → N/[C:2](Cl)=C\[CH3:1].O=[C:3]=[CH2:4] (loss of ketene): broken C2-C3, C4-H5; formed C1-H5; Ea = 72.9 ± 0.6 kcal/mol, ΔE 27.7 ± 0.6 kcal/mol